Lowest calculated barriers found (electronic energies, gas phase; relative to separate molecules; products apart, ions in contact; closed-shell steps only)

From C[O+]([BH-]1CC=NC1)C(C)(C)C

| product | barrier (kcal/mol) | reaction energy (kcal/mol) | kind |
|---|---|---|---|
| C.CC(C)(C)OB1CC=NC1 | 63.5 ± 0.8 | -41.4 ± 0.8 | loss of methane |
| CC/C=N\CBOC(C)(C)C | 77.6 ± 0.8 | -35.7 ± 0.8 |  |

From CC1=CCC(=O)C1=C=O

| product | barrier (kcal/mol) | reaction energy (kcal/mol) | kind |
|---|---|---|---|
| CC1=C(C=O)C(=O)C=C1 | 79.2 ± 0.4 | 6.9 ± 0.4 | [1,5] hydrogen shift |
| C=C1C(=C=O)[C@]2(O)C[C@H]12 | 98.8 ± 0.4 | 58.4 ± 0.4 |  |

From COC1(C)CCCCC1

| product | barrier (kcal/mol) | reaction energy (kcal/mol) | kind |
|---|---|---|---|
| C=C1CCCCC1.CO | 66.1 ± 0.4 | 18.4 ± 0.4 | loss of methanol |
| C=O.CC1CCCCC1 | 93.0 ± 2.0 | 12.2 ± 0.4 | loss of formaldehyde |
| CCCC/C=C(\C)OC | 123.6 ± 0.4 | 18.5 ± 0.4 |  |

From C=NC(=C)C1(C)CNP1

| product | barrier (kcal/mol) | reaction energy (kcal/mol) | kind |
|---|---|---|---|
| C=N[C@]1(C)P2NC[C@@]21C | 49.3 ± 2.1 | -6.1 ± 0.6 |  |
| C=NC(=C)C(=C)C.N=P | 64.7 ± 2.1 | 23.3 ± 0.7 | retro-[2+2] cycloaddition |

From C/[O+]=C\CF

| product | barrier (kcal/mol) | reaction energy (kcal/mol) | kind |
|---|---|---|---|
| COC[CH+]F | 33.8 ± 0.4 | 31.6 ± 0.4 | [1,2] hydrogen shift |

From CC/C=N\NC.ClC1CC=CC1

| product | barrier (kcal/mol) | reaction energy (kcal/mol) | kind |
|---|---|---|---|
| CCCN(NC)[C@H]1C=C[C@H](Cl)C1 | 42.5 ± 0.8 | -7.7 ± 0.8 | addition |

From CC1=C(N=S)N1.CNC1CO1

| product | barrier (kcal/mol) | reaction energy (kcal/mol) | kind |
|---|---|---|---|
| C/[NH+]=C1/CO1.CC1N/C1=N/[S-] | 18.6 ± 2.1 | 1.7 ± 2.1 | hydrogen transfer between molecules |
| CN[C@H]1O[C@@H]1[C@]1(C)N/C1=N/S | 22.6 ± 2.2 | -68.7 ± 2.1 | addition |
| CN[C@]1([C@@]2(C)N/C2=N/S)CO1 | 23.8 ± 2.2 | -67.3 ± 2.2 | addition |

From CCC(C)/C(C)=C/C=N

| product | barrier (kcal/mol) | reaction energy (kcal/mol) | kind |
|---|---|---|---|
| CCC(C)C(C)=C=CN | 70.7 ± 0.6 | 18.1 ± 0.6 | [1,3] hydrogen shift |
| C#N.C=C(C)C(C)CC | 75.7 ± 0.7 | 12.3 ± 0.6 | loss of hydrogen cyanide |
| C[C@H]1[C@H](C)C1(C)/C=C/N | 99.7 ± 0.7 | 11.3 ± 0.6 |  |
| CC[C@H]1C[C@@]1(C)/C=C/N | 100.5 ± 0.6 | 11.3 ± 0.6 |  |

From CO[C@H](C)C[C@@H](C)CC(N)=S

| product | barrier (kcal/mol) | reaction energy (kcal/mol) | kind |
|---|---|---|---|
| CO[C@H](C)C[C@@H](C)CC(=N)S | 40.0 ± 0.8 | 11.0 ± 0.8 | [1,3] hydrogen shift |
| C=CCC(C)CC(N)=S.CO | 69.3 ± 0.8 | 17.9 ± 0.8 | loss of methanol |
| COC(C)CC(C)C.N=C=S | 91.8 ± 0.8 | 16.4 ± 0.8 |  |

From O=C/N=C1\CC=CO1

| product | barrier (kcal/mol) | reaction energy (kcal/mol) | kind |
|---|---|---|---|
| O/C=N\c1ccco1 | 23.0 ± 0.6 | -4.9 ± 0.6 | [1,5] hydrogen shift |
| O=C/C=C\C=N/C=O | 62.0 ± 0.6 | 15.1 ± 0.6 |  |

From CC12CC/C(=C/O)C1=CCN2

| product | barrier (kcal/mol) | reaction energy (kcal/mol) | kind |
|---|---|---|---|
| CC12CCC(C=O)=C1CCN2 | 35.0 ± 0.8 | -9.0 ± 0.8 | [1,5] hydrogen shift |

From C/C=C(/C)BP.O=C(Cl)c1cocn1

| product | barrier (kcal/mol) | reaction energy (kcal/mol) | kind |
|---|---|---|---|
| C[C@H]1[C@@H]2N=C(C(=O)Cl)[C@@H](O2)[C@@]1(C)BP | 16.4 ± 1.0 | -6.9 ± 1.0 | [4+2] cycloaddition |
| C=C(BP)[C@H](C)[C@@]1(C(=O)Cl)COC=N1 | 38.0 ± 1.0 | -8.9 ± 1.0 | addition |